Loss of carbon dioxide: 4 computed examples (electronic energies, gas phase; closed-shell steps only)

barrier in kcal/mol
- O=C(Cl)C1OC1=O → O=C=CCl.O=C=O: 30.1 ± 0.5
- N/C(Cl)=N/Cc1noc(=O)o1 → N/C(Cl)=N/CN=C=O.O=C=O: 42.7 ± 0.8
- O=c1onc(O)s1 → O=C=O.OC1=NS1: 50.7 ± 2.1
- CN(S)C(C)(O)C(=O)O → CC(O)N(C)S.O=C=O: 77.3 ± 0.6